Easiest reactions found, calculated (electronic energies, gas phase; reactants and products apart; closed-shell steps only; from a machine-learned potential)

{
 "reactant": "C[C@]1(COO)C[C@H](Cl)C1=O",
 "reactions_kj_mol": [
  {
   "product": "C[C@]1(C=O)C[C@H](Cl)C1=O.O",
   "barrier": 184,
   "reaction_energy": -234,
   "error": 9,
   "type": "loss of water"
  }
 ]
}


{
 "reactant": "CC(=S)N1CN1.CNN=C=C=N",
 "reactions_kj_mol": [
  {
   "product": "CN/N=C1\\SC(C)(N2CN2)C1=N",
   "barrier": 98,
   "reaction_energy": -217,
   "error": 4,
   "type": "[2+2] cycloaddition"
  },
  {
   "product": "CN/N=C1/C(=N)NCN1C(C)=S",
   "barrier": 152,
   "reaction_energy": -447,
   "error": 9
  }
 ]
}